Lowest calculated barriers found (electronic energies, gas phase; relative to separate molecules; closed-shell steps only)

Start: CC(O)C=C=S.CC1=NCC=C1

| product | barrier (kcal/mol) | reaction energy (kcal/mol) |
|---|---|---|
| C[C@@H](O)[C@@H](C=S)[C@]1(C)C=CC=N1 | 37.1 ± 0.8 | -19.3 ± 0.8 |

Start: CC1=CN(N)CNC1C

| product | barrier (kcal/mol) | reaction energy (kcal/mol) |
|---|---|---|
| C=N[C@@H](C)[C@H](C)/C=N/N | 60.8 ± 0.6 | +6.9 ± 0.6 |
| C=[NH+]C(C)/C(C)=C\[N-]N | 60.8 ± 2.1 | +48.3 ± 0.7 |
| C=N[C@@H](C)[C@@H](C)/C=N/N | 63.6 ± 0.6 | +8.0 ± 0.6 |